Calculated start, saddle point and product (electronic energies, gas phase; from a machine-learned potential, ±0.6 kcal/mol)

CC1(F)CC=C1NS → C=C/C(NS)=C(\C)F (ring opening)

16
reactant, positions in Å
C 1.93 -0.13 0.44
C 0.54 0.46 0.49
F 0.66 1.85 0.47
C -0.41 -0.05 1.60
C -1.28 -0.57 0.46
C -0.48 -0.06 -0.49
N -0.42 -0.05 -1.86
S -1.72 -0.64 -2.75
H 1.87 -1.21 0.47
H 2.51 0.22 1.29
H 2.43 0.17 -0.48
H -0.85 0.76 2.19
H 0.03 -0.80 2.27
H -2.17 -1.17 0.44
H 0.04 0.75 -2.26
H -2.67 0.25 -2.41

16
transition state, 36.7 kcal/mol above the reactant
C 1.98 -0.09 0.59
C 0.68 0.53 0.17
F 0.91 1.82 -0.23
C -0.65 -0.39 1.62
C -0.95 -0.97 0.36
C -0.35 -0.14 -0.56
N -0.63 0.10 -1.90
S -2.21 0.02 -2.50
H 1.84 -1.13 0.83
H 2.39 0.43 1.45
H 2.70 0.00 -0.23
H -0.97 0.62 1.83
H -0.46 -1.01 2.50
H -1.46 -1.91 0.18
H -0.05 0.80 -2.33
H -2.75 1.10 -1.91

16
product, -1.8 kcal/mol relative to the reactant
C 1.93 0.44 0.76
C 0.94 0.61 -0.33
F 1.30 1.60 -1.20
C -0.83 -1.15 1.51
C -0.69 -1.18 0.18
C -0.15 -0.10 -0.64
N -0.80 0.12 -1.87
S -2.49 0.32 -1.87
H 1.73 -0.46 1.32
H 1.90 1.29 1.44
H 2.93 0.39 0.34
H -0.56 -0.27 2.08
H -1.22 -2.00 2.05
H -1.03 -2.05 -0.37
H -0.34 0.81 -2.44
H -2.62 1.43 -1.11

Bond lengths, start to saddle to product (Å; atoms in order): C2–C4 1.55, 2.17, 3.10